Easiest reactions found, calculated (electronic energies, gas phase; closed-shell steps only; from a machine-learned potential)

CS[C@@H]1C[C@H]1C#N
  CS/C=C/CC#N   Ea = 62.1 ± 0.5 kcal/mol, energy change -6.5 ± 0.5 kcal/mol
  C=C(CC#N)SC   Ea = 69.3 ± 2.1 kcal/mol, energy change -6.3 ± 0.5 kcal/mol
  CSC/C=C/C#N   Ea = 70.1 ± 2.1 kcal/mol, energy change -5.2 ± 0.5 kcal/mol
  C[SH+]C1C[C-]1C#N   Ea = 78.0 ± 0.5 kcal/mol, energy change 74.0 ± 0.5 kcal/mol  ([1,3] hydrogen shift)